Calculated reaction path (electronic energies, gas phase; machine-learned potential, ±0.6 kcal/mol)

C#CC/C=C/C#[N+]CO → C#CCCC=C=NC=[OH+] ([1,5] hydrogen shift)

Reactant (Å):
C -0.064 1.520 -0.299
C 0.351 0.266 -0.050
C -0.588 -0.776 0.081
N -1.338 -1.640 0.179
C 0.871 2.672 -0.460
C 2.273 2.318 -0.297
C 3.422 1.988 -0.152
H -1.122 1.733 -0.399
H 1.398 0.007 0.056
H 0.695 3.110 -1.447
H 0.581 3.445 0.258
H 4.447 1.731 -0.029
C -2.270 -2.773 0.433
O -1.741 -3.611 1.368
H -2.454 -3.218 -0.542
H -3.169 -2.306 0.824
H -1.206 -4.294 0.952

Transition state (Å), 68.9 kcal/mol above it:
C -0.364 0.872 0.169
C 0.450 0.531 1.295
C -0.298 -0.305 2.056
N -1.148 -1.132 1.871
C 0.291 1.439 -1.073
C 1.673 1.010 -1.237
C 2.825 0.671 -1.334
H -1.356 1.269 0.371
H 1.530 0.553 1.295
H -0.305 1.161 -1.943
H 0.243 2.528 -1.000
H 3.845 0.392 -1.454
C -1.638 -1.491 0.597
O -1.514 -2.717 0.146
H -0.854 -0.409 -0.062
H -2.624 -1.082 0.399
H -0.666 -3.118 0.380

Product (Å), at 11.8 kcal/mol:
C -0.746 1.831 -0.203
C -0.525 1.002 1.038
C -0.510 -0.302 1.006
N -0.523 -1.513 1.001
C 0.574 2.025 -0.970
C 1.123 0.748 -1.416
C 1.559 -0.320 -1.767
H -1.149 2.794 0.099
H -0.295 1.471 1.988
H 0.379 2.663 -1.831
H 1.302 2.540 -0.344
H 1.993 -1.221 -2.127
C -0.518 -2.770 0.790
O -0.279 -3.672 1.696
H -1.472 1.343 -0.850
H -0.737 -3.152 -0.197
H -0.086 -3.295 2.566

Bond lengths, start to saddle to product (Å; atoms in order): C13-H15 1.09, 1.49, 4.53; C1-H15 5.31, 1.39, 1.09